Easiest reactions found, calculated (gas phase, electronic energies; reactants and products apart; closed-shell steps only; from a machine-learned potential)

CN(N)C(F)(CF)CC(N)N
  CN(N)/C(=C\C(N)N)CF.F   ΔE = +87 ± 3 kJ/mol, barrier 166 ± 3 kJ/mol
  CN(N)C(F)(CF)CC=N.N   ΔE = +63 ± 3 kJ/mol, barrier 258 ± 3 kJ/mol
  CN(N)C(F)(/C=C/N)CF.N   ΔE = +63 ± 3 kJ/mol, barrier 289 ± 3 kJ/mol
  C=NC(F)(CF)CC(N)N.N   ΔE = -31 ± 3 kJ/mol, barrier 345 ± 3 kJ/mol

---

C/C(Cl)=C(/N)[SiH3]
  C=C=C(N)[SiH3].Cl   ΔE = +144 ± 2 kJ/mol, barrier 250 ± 2 kJ/mol
  C/C(Cl)=C(/[NH3+])[SiH2-]   ΔE = +208 ± 2 kJ/mol, barrier 256 ± 2 kJ/mol
  C/C(Cl)=C/N[SiH3]   ΔE = -55 ± 2 kJ/mol, barrier 317 ± 2 kJ/mol
  C/C(Cl)=C1/N[SiH2]1.[H][H]   ΔE = +175 ± 2 kJ/mol, barrier 339 ± 2 kJ/mol
  C=C(Cl)C(=N)[SiH3].[H][H]   ΔE = +162 ± 2 kJ/mol, barrier 404 ± 2 kJ/mol

---

CCN[C@]1(O)C[C@@H]1C
  CC1CC1=O.CCN   ΔE = +108 ± 2 kJ/mol, barrier 175 ± 2 kJ/mol
  CCNC(=O)C(C)C   ΔE = -158 ± 2 kJ/mol, barrier 178 ± 3 kJ/mol
  CC/N=C(\O)C(C)C   ΔE = -91 ± 2 kJ/mol, barrier 215 ± 2 kJ/mol
  CC/N=C1/CC1C.O   ΔE = +90 ± 2 kJ/mol, barrier 270 ± 2 kJ/mol
  CC/N=C1\CC1C.O   ΔE = +95 ± 2 kJ/mol, barrier 276 ± 2 kJ/mol

---

CC1C=CPS1.COC1C2=CNN21
  CO[C@H]1N2N=C[C@@]12[C@@H]1C[C@@H](C)SP1   ΔE = -255 ± 4 kJ/mol, barrier 140 ± 4 kJ/mol
  CO.C[C@H]1SP[C@H]2[C@@H]1C21C=NN=C1   ΔE = -368 ± 4 kJ/mol, barrier 160 ± 4 kJ/mol